Calculated start, saddle point and product (electronic energies, gas phase; from a machine-learned potential, ±2 kJ/mol)

N[C@H]1C=C2C[C@H]2O1 → C=C(C=O)/C=C/N

Start (Å)
N -1.878 1.305 0.232
C -1.192 0.069 0.118
C -0.337 0.004 -1.145
C 0.764 -0.692 -0.840
C 2.056 -0.439 -0.160
C 0.802 -0.926 0.597
O -0.179 -0.106 1.171
H -1.219 2.073 0.243
H -2.416 1.340 1.087
H -1.917 -0.744 0.210
H -0.542 0.621 -2.007
H 2.374 0.593 -0.111
H 2.850 -1.173 -0.204
H 0.884 -1.919 1.021

Saddle point (Å), 32 kJ/mol above the start
N -1.844 1.317 0.307
C -1.303 0.030 0.096
C -0.353 -0.004 -1.081
C 0.756 -0.664 -0.683
C 2.137 -0.362 -0.422
C 0.663 -0.981 0.689
O -0.425 -0.416 1.241
H -1.117 2.014 0.380
H -2.427 1.352 1.131
H -2.120 -0.694 0.089
H -0.452 0.686 -1.903
H 2.511 0.638 -0.593
H 2.856 -1.158 -0.288
H 1.168 -1.751 1.247

Product (Å), -223 kJ/mol from the start
N -2.391 1.280 -0.390
C -1.361 0.517 0.119
C -0.152 0.398 -0.462
C 0.928 -0.454 -0.005
C 2.104 -0.549 -0.661
C 0.843 -1.282 1.222
O -0.100 -1.351 1.978
H -2.142 1.978 -1.068
H -3.078 1.592 0.271
H -1.600 -0.043 1.009
H 0.051 0.972 -1.361
H 2.295 0.006 -1.569
H 2.892 -1.189 -0.289
H 1.758 -1.869 1.417

Bond lengths, start to saddle to product (Å; atoms in order): C2–O7 1.47, 1.51, 2.92; C5–C6 1.54, 1.95, 2.38


CSC(O)N(O)C(=O)Cl → CSC=O.O/N=C(/O)Cl

Start (Å)
C 0.243 2.051 0.422
S -0.962 1.439 -0.769
C -1.205 -0.273 -0.211
O -1.632 -0.428 1.091
N -0.041 -1.142 -0.482
O 0.176 -1.320 -1.840
C 1.012 -1.209 0.370
O 0.998 -0.811 1.508
Cl 2.408 -2.035 -0.288
H 1.221 1.602 0.277
H -0.099 1.894 1.441
H 0.313 3.120 0.236
H -1.989 -0.639 -0.870
H -0.857 -0.357 1.666
H -0.042 -2.245 -2.003

Saddle point (Å), 99 kJ/mol above the start
C 0.072 2.129 0.275
S -1.088 1.364 -0.868
C -1.355 -0.170 0.004
O -1.328 -0.205 1.277
N 0.066 -1.237 -0.511
O 0.459 -1.272 -1.838
C 1.005 -1.419 0.369
O 0.791 -1.243 1.615
Cl 2.586 -1.897 -0.095
H 1.045 1.644 0.219
H -0.323 2.072 1.284
H 0.172 3.167 -0.031
H -2.116 -0.744 -0.534
H -0.204 -0.763 1.653
H -0.236 -1.780 -2.272

Product (Å), 12 kJ/mol from the start
C -0.365 1.927 0.104
S -1.922 1.394 -0.619
C -2.285 0.032 0.389
O -1.603 -0.399 1.296
N 0.852 -1.148 -0.719
O 1.568 -1.464 -1.883
C 1.537 -1.329 0.339
O 1.045 -1.074 1.545
Cl 3.154 -1.888 0.377
H 0.417 1.218 -0.149
H -0.475 2.009 1.181
H -0.146 2.901 -0.323
H -3.249 -0.421 0.126
H 0.111 -0.794 1.448
H 0.906 -1.321 -2.563

Changing bonds at start, saddle and product (Å; atoms numbered as listed): C3–N5 1.48, 1.85, 3.53; O4–H14 0.97, 1.31, 1.77; O8–H14 1.92, 1.11, 0.98